Isomers, calculated energies in kcal/mol (gas phase, no zero-point energy; best shapes found)

| isomer | energy |
|---|---|
| C#CCc1ccon1 | 0.0 |
| C#CC1N/C1=C\C=O | 20.1 ± 0.6 |
| C#CCC1=C=CON1 | 58.3 ± 0.6 |
| C1=CC2=NOCC2C=1 | 59.3 ± 2.1 |

| isomer | energy |
|---|---|
| CC1=CS[C@@H](C)O[C@@]1(C)O | 0.0 |
| COC1(C)OCSC=C1C | 13.4 ± 0.7 |
| COCS/C=C(/C)C(C)=O | 17.7 ± 0.7 |

| isomer | energy |
|---|---|
| NC1CNC(=O)CO1 | 0.0 |
| NC1CN=C(CO)O1 | 10.0 ± 0.6 |
| C=C(N)/N=C(\O)CO | 16.2 ± 0.6 |
| N=CC/N=C(\O)CO | 20.7 ± 0.6 |
| N/C=C/N=C(\O)CO | 23.2 ± 0.6 |
| NC1CN1C(=O)CO | 29.7 ± 0.6 |
| OC[C@@]1(O)N[C@@H]2CN21 | 52.5 ± 0.6 |

| isomer | energy |
|---|---|
| OCC1=C(Cl)CBC1 | 0.0 |
| B/C=C(\CO)C(=C)Cl | 18.6 ± 0.6 |
| BC1CC(Cl)=C1CO | 27.0 ± 0.6 |
| C=C(Cl)C1(CO)BC1 | 31.7 ± 0.6 |
| B=C/C(CO)=C(\C)Cl | 31.9 ± 0.6 |

| isomer | energy |
|---|---|
| C=C(C=N)C(CC)C(C)=O | 0.0 |
| CCC(CC)C(=C=N)C=O | 7.4 ± 0.7 |
| CC[C@@H]1C(=C=N)CO[C@H]1C | 14.0 ± 0.7 |

| isomer | energy |
|---|---|
| C[C@@H]1CCN(C)[Si@H]1N | 0.0 |
| C=N[Si@@H](N)[C@H](C)CC | 12.9 ± 0.6 |
| CC1CCNCN[SiH2]1 | 30.6 ± 0.6 |
| C=NCCC(C)[SiH2]N | 35.1 ± 0.6 |
| C=NCC[C-](C)[SiH2][NH3+] | 86.0 ± 0.6 |